Computed reactions, easiest found (gas phase, no zero-point energy; reactants and products apart; closed-shell steps only)

{
  "reactant": "CC1C=CCN1C#CN",
  "reactions_kcal_mol": [
    {
      "product": "C.NC#Cn1cccc1",
      "reaction_energy": -2.7,
      "barrier": 71.4,
      "error": 0.6,
      "type": "loss of methane"
    },
    {
      "product": "C=C/C=C\\CNC#CN",
      "reaction_energy": 14.0,
      "barrier": 74.9,
      "error": 0.6
    }
  ]
}


{
  "reactant": "CC(=N)C(F)F.NN",
  "reactions_kcal_mol": [
    {
      "product": "CC(N)(NN)C(F)F",
      "reaction_energy": -20.7,
      "barrier": 40.4,
      "error": 0.6,
      "type": "addition"
    },
    {
      "product": "C.N=C(NN)C(F)F",
      "reaction_energy": -9.7,
      "barrier": 71.1,
      "error": 0.6
    }
  ]
}


{
  "reactant": "Cl.N=CC[SiH3]",
  "reactions_kcal_mol": [
    {
      "product": "NC(Cl)C[SiH3]",
      "reaction_energy": -17.0,
      "barrier": 2.7,
      "error": 0.4,
      "type": "addition"
    },
    {
      "product": "N=CC[SiH2]Cl.[H][H]",
      "reaction_energy": -19.6,
      "barrier": 36.0,
      "error": 0.3
    },
    {
      "product": "CC=N.[SiH3]Cl",
      "reaction_energy": -23.3,
      "barrier": 43.9,
      "error": 0.4
    },
    {
      "product": "[SiH3]CCNCl",
      "reaction_energy": 14.2,
      "barrier": 72.4,
      "error": 2.0,
      "type": "addition"
    }
  ]
}


{
  "reactant": "N=C(Cc1cccs1)C1CO1",
  "reactions_kcal_mol": [
    {
      "product": "CC(=O)C(=N)Cc1cccs1",
      "reaction_energy": -28.7,
      "barrier": 60.0,
      "error": 2.2
    },
    {
      "product": "[NH-]/C(=C\\[C@H]1C=CC=[S+]1)[C@@H]1CO1",
      "reaction_energy": 57.9,
      "barrier": 69.8,
      "error": 2.1,
      "type": "[1,2] hydrogen shift"
    }
  ]
}


{
  "reactant": "N=C(CC(=O)O)CC(F)F",
  "reactions_kcal_mol": [
    {
      "product": "C=C(N)CC(F)F.O=C=O",
      "reaction_energy": -4.0,
      "barrier": 18.6,
      "error": 0.7,
      "type": "loss of carbon dioxide"
    },
    {
      "product": "OC1(O)C/C(=C/C(F)F)N1",
      "reaction_energy": 29.8,
      "barrier": 66.4,
      "error": 0.7
    },
    {
      "product": "F.N=C(/C=C/F)CC(=O)O",
      "reaction_energy": 20.3,
      "barrier": 69.4,
      "error": 0.7,
      "type": "loss of hydrogen fluoride"
    },
    {
      "product": "N/C(=C\\C(=O)O)CC(F)F",
      "reaction_energy": -9.5,
      "barrier": 69.6,
      "error": 0.7
    },
    {
      "product": "CC(=N)CC(F)F.O=C=O",
      "reaction_energy": -6.8,
      "barrier": 77.0,
      "error": 0.7,
      "type": "loss of carbon dioxide"
    },
    {
      "product": "N=C(C=C=O)CC(F)F.O",
      "reaction_energy": 32.6,
      "barrier": 80.1,
      "error": 0.7,
      "type": "loss of water"
    }
  ]
}


{
  "reactant": "CC1=C(Br)C(C)(C#CF)C1",
  "reactions_kcal_mol": [
    {
      "product": "C=C(C)/C(Br)=C(\\C)C#CF",
      "reaction_energy": -5.9,
      "barrier": 35.0,
      "error": 0.7,
      "type": "ring opening"
    },
    {
      "product": "C=C(C)/C(Br)=C(/C)C#CF",
      "reaction_energy": -5.8,
      "barrier": 36.0,
      "error": 0.7,
      "type": "ring opening"
    },
    {
      "product": "C=C1C[C@]2(C)/C(=C\\F)[C@]12Br",
      "reaction_energy": -10.2,
      "barrier": 53.5,
      "error": 0.7
    },
    {
      "product": "CC1=C(Br)[C@]2(C)/C(=C\\F)[C@H]12",
      "reaction_energy": -1.9,
      "barrier": 63.8,
      "error": 2.1
    }
  ]
}